Hydrogen shift: 6 computed examples (electronic energies, gas phase; closed-shell steps only; from a machine-learned potential, ±2 kJ/mol)

(reaction energy, barrier; kJ/mol)
CB1NCC1CCO | C[BH-]1[NH+]=CC1CCO | 103 | 265
CNC1=C(C)SCN1 | CNC1=C(C)[SH+]C[N-]1 | 153 | 238
OCC1CSB1O | OCC1=[B-](O)[SH+]C1 | 214 | 288
C1C[C@H]2OCO[C@H]2CN1 | [CH-]1C[NH2+]C[C@@H]2OCO[C@H]12 | 280 | 300
ONC1CNBO1 | O/[NH+]=C1\CN[BH2-]O1 | 186 | 303
CNC1=C(C)SCN1 | CN[C-]1[NH+]=CSC1C | 141 | 257